Calculated reactions and barriers (gas phase, electronic energies; machine-learned potential, ±2 kcal/mol)

reactant: C[SiH2:1][N:2]=[O:3]
product: C[SiH:1]1[NH:2][O:3]1
bonds: broken Si1–H4; formed Si1–O3, N2–H4
reaction energy: -34 kcal/mol
barrier: 39 kcal/mol

reactant: C[SiH2:1]N=[O:2]
product: C/[SiH:1]=N/[OH:2]
bonds: broken Si1–H3; formed O2–H3
reaction energy: 1 kcal/mol
barrier: 58 kcal/mol

reactant: O=[N:3][SiH2:2][CH3:1]
product: [O-][N+:3]([CH3:1])=[SiH2:2]
bonds: broken C1–Si2; formed C1–N3
reaction energy: 14 kcal/mol
barrier: 62 kcal/mol